Lowest calculated barriers found (gas phase, no zero-point energy; relative to separate molecules; from a machine-learned potential)

reaction, barrier, reaction energy (kcal/mol)
C=C(Br)/C=C\Br.NCCP >> NCCPC/C(Br)=C\CBr  32.0 ± 2.1  -28.6 ± 0.7